Computed reactions and their energies (gas phase, no zero-point energy; reactants and products apart)

Start: CC/N=C(/C)S.ClC1N=CCO1

| product | reaction energy (kcal/mol) |
|---|---|
| CC/N=C(/C)S[C@@H]1CO[C@H](Cl)N1 | -14.7 ± 0.8 |
| C/C=N/[C@@](C)(S)N1CCO[C@H]1Cl | -9.0 ± 0.9 |
| CCN([C@@H](C)S)[C@H]1COC(Cl)=N1 | -13.2 ± 0.8 |
| CC/N=C(\S)C[C@@H]1CO[C@H](Cl)N1 | -19.5 ± 0.8 |

Start: C=C=NCN1[C@@H](Cl)O[C@]1(F)Br

| product | reaction energy (kcal/mol) |
|---|---|
| C=C=NC/N=C\Cl.O=C(F)Br | -2.6 ± 0.8 |
| C=C=NC/N=C(\F)Br.O=CCl | +6.2 ± 0.8 |
| C#CN=C.F[C@@]1(Br)N[C@@H](Cl)O1 | +34.7 ± 0.8 |
| C=N[C@@H](Cl)O[C@](F)(Br)CC#N | -26.8 ± 0.8 |

Start: CC1([SiH3])C[Br+]1

| product | reaction energy (kcal/mol) |
|---|---|
| C[C+]([SiH3])CBr | +14.2 ± 0.4 |
| CC1C[Br+][SiH2]1 | -26.5 ± 0.4 |
| [SiH3]C[CH+]CBr | -3.7 ± 0.4 |
| C[C+](Br)C[SiH3] | -11.2 ± 0.4 |